Isomers by computed energy, kcal/mol (electronic energies, gas phase; best shapes found; from a machine-learned potential, ±0.6 kcal/mol)

| isomer | energy |
|---|---|
| C1=N[SiH2]C(C2CC2)=CC1 | 0.0 |
| N#CC/C=C(\[SiH3])C1CC1 | 19.0 |
| [SiH3]N1[C]CC=C1C1CC1 | 41.2 |
| [SiH3]/C(=C\C1C=N1)C1CC1 | 60.3 |
| N=C1CC1C(=[SiH2])C1CC1 | 74.0 |